[R]C#C with dimethylborane: computed barriers against R (gas phase, electronic energies; relative to separate molecules; lowest routes found; from a machine-learned potential, ±2 kJ/mol)

R = difluoromethyl: C#CC(F)F.CBC → CB/C=C(/C)C(F)F

| R | barrier (kJ/mol) | reaction energy (kJ/mol) |
|---|---|---|
| vinyl | 190 | -179 |
| difluoromethyl | 172 | -197 |
| acetoxy | 132 | -236 |
| methyl | 83 | -161 |
| isopropyl | 195 | -156 |
| bromo | 168 | -212 |